Computed reactions, easiest found (gas phase, electronic energies; products apart; machine-learned potential, ±0.6 kcal/mol)

**CCCOC(F)CC**

| product | reaction energy (kcal/mol) | barrier (kcal/mol) | kind |
|---|---|---|---|
| C/C=C\OCCC.F | 21.0 | 52.9 | loss of hydrogen fluoride |
| CCC=O.CCCF | 14.5 | 79.2 |  |
| CCC.CCC(=O)F | -6.2 | 99.7 |  |
| CCCOCC(C)F | 9.5 | 118.9 |  |